Easiest reactions found, calculated (gas phase, no zero-point energy; products apart; machine-learned potential)

Start: C[C@]1(N=C=S)CC[C@H]1N

| product | reaction energy (kcal/mol) | barrier (kcal/mol) | kind |
|---|---|---|---|
| C=C1CCC1N.N#CS | 36 ± 1 | 46 ± 1 |  |
| C/C(CCC=N)=N/C=S | 11 ± 1 | 49 ± 1 |  |
| CC(CCC=N)N=C=S | -4 ± 1 | 53 ± 2 |  |
| C=C1CCC1N.N=C=S | 27 ± 1 | 59 ± 1 |  |
| C=CC(N)/C(C)=N\C=S | 18 ± 1 | 71 ± 2 |  |
| C[C@]12CC[C@H]1NC(=S)N2 | -15 ± 1 | 72 ± 1 |  |

---

Start: COC(P)CCF

| product | reaction energy (kcal/mol) | barrier (kcal/mol) | kind |
|---|---|---|---|
| CO.FCCC=P | 14 ± 1 | 50 ± 1 | loss of methanol |
| C=CC(P)OC.F | 13 ± 1 | 62 ± 1 | loss of hydrogen fluoride |
| CO.FC/C=C\P | 17 ± 1 | 70 ± 1 | loss of methanol |
| F.PC1CCCO1 | -7 ± 1 | 87 ± 1 | loss of hydrogen fluoride |
| CCF.COC=P | 14 ± 1 | 91 ± 1 |  |